Easiest reactions found, calculated (gas phase, electronic energies; products apart; closed-shell steps only; from a machine-learned potential)

**CCC(N)C(=S)C#N**
→ CC/C(N)=C(\S)C#N: barrier 56.8 ± 2.1 kcal/mol   ΔE -11.5 ± 0.6 kcal/mol
→ CCC=N.N=C=C=S: barrier 60.5 ± 2.1 kcal/mol   ΔE 58.3 ± 2.1 kcal/mol
→ N=C1CCC(N)C1=S: barrier 80.7 ± 2.1 kcal/mol   ΔE -5.4 ± 0.6 kcal/mol
→ CCC1NC(=N)C1=S: barrier 87.4 ± 0.6 kcal/mol   ΔE 10.5 ± 0.6 kcal/mol
→ CC.N#CC(=S)C=N: barrier 109.3 ± 0.6 kcal/mol   ΔE 22.0 ± 0.6 kcal/mol


**CCC(N)(CBr)NCO**
→ C=O.CCC(N)(N)CBr: barrier 43.7 ± 0.6 kcal/mol   ΔE 14.6 ± 0.6 kcal/mol
→ C=NC(N)(CC)CBr.O: barrier 52.3 ± 0.6 kcal/mol   ΔE 11.0 ± 0.6 kcal/mol
→ CC/C(CBr)=N\CO.N: barrier 54.9 ± 0.6 kcal/mol   ΔE 12.7 ± 0.6 kcal/mol
→ CC/C(CBr)=N/CO.N: barrier 57.9 ± 0.6 kcal/mol   ΔE 13.1 ± 0.6 kcal/mol
→ CCC(=N)CBr.NCO: barrier 61.5 ± 0.6 kcal/mol   ΔE 14.3 ± 0.6 kcal/mol
→ C/C=C(/CBr)NCO.N: barrier 76.2 ± 0.6 kcal/mol   ΔE 12.1 ± 0.6 kcal/mol


**COCC(=O)CC(C)=O**
→ C=C(O)COC.C=C=O: barrier 55.7 ± 0.4 kcal/mol   ΔE 35.6 ± 0.4 kcal/mol
→ COCC(=O)/C=C(\C)O: barrier 57.5 ± 0.4 kcal/mol   ΔE 4.9 ± 0.4 kcal/mol
→ C=C(C)O.COC=C=O: barrier 57.8 ± 0.4 kcal/mol   ΔE 47.6 ± 0.4 kcal/mol
→ CO/C=C1/CC(C)(O)O1: barrier 58.9 ± 0.4 kcal/mol   ΔE 23.0 ± 0.4 kcal/mol
→ COC/C(O)=C\C(C)=O: barrier 60.3 ± 0.4 kcal/mol   ΔE 1.3 ± 0.4 kcal/mol
→ C=C(O)CC(C)=O.C=O: barrier 60.6 ± 0.4 kcal/mol   ΔE 15.5 ± 0.4 kcal/mol
→ C=C(O)CC(=O)COC: barrier 68.0 ± 0.4 kcal/mol   ΔE 10.1 ± 0.4 kcal/mol
→ C.CC(=O)CC(=O)C=O: barrier 87.9 ± 2.0 kcal/mol   ΔE 1.5 ± 0.4 kcal/mol